Easiest reactions found, calculated (electronic energies, gas phase; products apart; closed-shell steps only)

From O=C(CCF)C(=O)CC(F)(F)F
  C=CC(=O)C(=O)CC(F)(F)F.F   barrier 242 ± 4 kJ/mol, ΔE = 48 ± 4 kJ/mol
  OC1(CC(F)(F)F)O/C1=C/CF   barrier 253 ± 4 kJ/mol, ΔE = 141 ± 4 kJ/mol
  F.O=C(C=C(F)F)C(=O)CCF   barrier 291 ± 4 kJ/mol, ΔE = 114 ± 4 kJ/mol
  O=C(CCF)/C(O)=C\C(F)(F)F   barrier 297 ± 4 kJ/mol, ΔE = 32 ± 4 kJ/mol
  O=C(CC(F)(F)F)/C(O)=C/CF   barrier 300 ± 4 kJ/mol, ΔE = 12 ± 4 kJ/mol
  O=C(CCF)/C(O)=C/C(F)(F)F   barrier 300 ± 4 kJ/mol, ΔE = 19 ± 4 kJ/mol
From CC(=O)C(=O)CS(C)=O
  C=C(O)C(C)=O.C=S=O   barrier 168 ± 3 kJ/mol, ΔE = 76 ± 3 kJ/mol
  [CH2-][S+]1CC(=O)C(C)(O)O1   barrier 176 ± 3 kJ/mol, ΔE = 91 ± 3 kJ/mol
  CC(=O)/C([O-])=C/[S+](C)O   barrier 176 ± 3 kJ/mol, ΔE = 43 ± 3 kJ/mol
  CC(=O)/C([O-])=C\[S+](C)O   barrier 182 ± 3 kJ/mol, ΔE = 57 ± 3 kJ/mol
  C=C(O)C(=O)CS(C)=O   barrier 184 ± 3 kJ/mol, ΔE = 20 ± 3 kJ/mol
  C[S+]1C=C([O-])C(C)(O)O1   barrier 194 ± 3 kJ/mol, ΔE = 81 ± 3 kJ/mol
  [CH2-][S+](O)CC(=O)C(C)=O   barrier 220 ± 3 kJ/mol, ΔE = 122 ± 3 kJ/mol
  [CH2-][S+]1CC(O)(C(C)=O)O1   barrier 229 ± 3 kJ/mol, ΔE = 112 ± 3 kJ/mol
From CP(C)CC(=O)C(=O)CC=O
  CP(C)CC1(O)OC=CC1=O   barrier 164 ± 3 kJ/mol, ΔE = -19 ± 3 kJ/mol
  C=C(O)C(=O)CP(C)C.[C-]#[O+]   barrier 180 ± 3 kJ/mol, ΔE = 8 ± 3 kJ/mol
  CP(C)CC(=O)C(=O)/C=C/O   barrier 254 ± 3 kJ/mol, ΔE = 9 ± 3 kJ/mol
  CP(C)/C=C(\O)C(=O)CC=O   barrier 285 ± 3 kJ/mol, ΔE = 15 ± 3 kJ/mol
  CP(C)[C@@H]1C(=O)C(=O)C[C@H]1O   barrier 344 ± 3 kJ/mol, ΔE = -23 ± 3 kJ/mol
From COCC(=O)C(=O)CC(C)(C)C
  COCC(=O)/C(O)=C/C(C)(C)C   barrier 316 ± 2 kJ/mol, ΔE = 14 ± 2 kJ/mol
  C.CC(C)(C)CC(=O)C(=O)C=O   barrier 376 ± 9 kJ/mol, ΔE = 26 ± 2 kJ/mol
From CCC(=O)C(=O)CSC
  C=C(O)C(=O)CC.C=S   barrier 186 ± 3 kJ/mol, ΔE = 122 ± 3 kJ/mol
  CCC1(O)O/C1=C/SC   barrier 221 ± 3 kJ/mol, ΔE = 146 ± 3 kJ/mol
  CCC(=O)C1(O)[CH-][S+]1C   barrier 310 ± 3 kJ/mol, ΔE = 241 ± 3 kJ/mol
  C/C=C(\O)C(=O)CSC   barrier 312 ± 3 kJ/mol, ΔE = 17 ± 3 kJ/mol
  C=C.CSCC(=O)C=O   barrier 328 ± 3 kJ/mol, ΔE = 142 ± 3 kJ/mol
  CCC(=O)CSCC=O   barrier 412 ± 3 kJ/mol, ΔE = 10 ± 3 kJ/mol
From CC(=O)NCC(=O)C(=O)CO
  C=C1NCC(O)(C(=O)CO)O1   barrier 228 ± 3 kJ/mol, ΔE = 78 ± 3 kJ/mol
  CC(=O)/[NH+]=C\C([O-])=C(/O)CO   barrier 240 ± 3 kJ/mol, ΔE = 157 ± 9 kJ/mol
  CC1=[NH+][CH-]C(O)(C(=O)CO)O1   barrier 282 ± 3 kJ/mol, ΔE = 205 ± 3 kJ/mol
  CC(=O)NCC(=O)/C(O)=C\O   barrier 298 ± 3 kJ/mol, ΔE = -2 ± 3 kJ/mol
  C=C=O.NCC(=O)C(=O)CO   barrier 330 ± 3 kJ/mol, ΔE = 174 ± 3 kJ/mol
  C.O=C=NCC(=O)C(=O)CO   barrier 365 ± 3 kJ/mol, ΔE = 71 ± 3 kJ/mol
From CC(=O)CCC(=O)C(=O)CC(C)=O
  CC(=O)CC1(O)OC(C)=CCC1=O   barrier 160 ± 2 kJ/mol, ΔE = 1 ± 2 kJ/mol
  CC(=O)CCC1(O)OC(C)=CC1=O   barrier 170 ± 2 kJ/mol, ΔE = -24 ± 2 kJ/mol
  CC(=O)CC(=O)C1(O)CC=C(C)O1   barrier 194 ± 2 kJ/mol, ΔE = 19 ± 2 kJ/mol
  CC(=O)C/C=C1/OC1(O)CC(C)=O   barrier 244 ± 2 kJ/mol, ΔE = 146 ± 2 kJ/mol
  C.CC(=O)CCC(=O)C(=O)C=C=O   barrier 364 ± 2 kJ/mol, ΔE = 65 ± 2 kJ/mol
From NCCC(=O)C(=O)CB(O)O
  C=C(O)C(=O)CB(O)O.C=N   barrier 194 ± 3 kJ/mol, ΔE = 136 ± 3 kJ/mol
  O=C(CB(O)O)C1(O)CCN1   barrier 230 ± 3 kJ/mol, ΔE = 71 ± 3 kJ/mol
  NC/C=C(\O)C(=O)CB(O)O   barrier 231 ± 3 kJ/mol, ΔE = 34 ± 3 kJ/mol
  NCCC1(O)OB(O)CC1=O   barrier 233 ± 3 kJ/mol, ΔE = 24 ± 3 kJ/mol